Substituent effects on [R]COC(=O)OC with water, computed (electronic energies, gas phase; reactants and products apart; lowest routes found)

R = trifluoromethyl: COC(=O)OCC(F)(F)F.O → CO.O=C(O)OCC(F)(F)F

barrier, reaction energy (kJ/mol)
bromo: 210 ± 2, 19 ± 2
fluoro: 212 ± 2, 18 ± 2
phenoxy: 212 ± 2, 14 ± 2
trifluoromethyl: 217 ± 3, 19 ± 3
H: 218 ± 1, 16 ± 1
trifluoromethoxy: 218 ± 4, 19 ± 4
methyl: 220 ± 1, 16 ± 1
ethyl: 220 ± 2, 16 ± 2
difluoromethyl: 221 ± 3, 18 ± 3
trimethylsilyl: 222 ± 3, 16 ± 3
dimethylphosphino: 223 ± 3, 23 ± 3
aminomethyl: 224 ± 3, 18 ± 3
acetamido: 228 ± 3, 17 ± 3